Lowest calculated barriers found (gas phase, no zero-point energy; products apart; ±2 kJ/mol)

# CO[C@H](C)[C@](C)(N)S

| product | barrier (kJ/mol) | reaction energy (kJ/mol) | kind |
|---|---|---|---|
| CO[C@H](C)[C@](C)([NH3+])[S-] | 120 | +70 | [1,3] hydrogen shift |
| C=CC(C)(N)S.CO | 296 | +81 | loss of methanol |
| CO[C-](C)C(C)([NH3+])S | 304 | +292 | [1,3] hydrogen shift |
| C=C(N)C(C)OC.S | 326 | +71 | loss of hydrogen sulfide |